Calculated reaction energies (electronic energies, gas phase; reactants and products apart; from a machine-learned potential, ±0.8 kcal/mol)

reactant: C=C(N)[S:1][CH:2]=O.PC1(C[OH:3])CS1
product: C=C(N)[SH:1].O=[CH:2][O:3]CC1(P)CS1
bonds: broken S1-C2, O3-H4; formed S1-H4, C2-O3
reaction energy: -4.0 kcal/mol

reactant: N[C:2](SC=O)=[CH2:1].OCC1([PH2:3])CS1
product: N[C@:2](SC=O)([CH3:1])[PH:3][C@@]1(CO)CS1
bonds: broken P3-H4; formed C1-H4, C2-P3
reaction energy: -21.5 kcal/mol

reactant: C=C(N)S[CH:1]=[O:2].PC1(C[OH:3])CS1
product: C=C(N)S[C@H:1]([OH:2])[O:3]C[C@]1(P)CS1
bonds: broken O3-H4; formed C1-O3, O2-H4
reaction energy: -3.6 kcal/mol

reactant: N[C:2](SC=O)=[CH2:1].PC1(C[OH:3])CS1
product: N[C@@:2](SC=O)([CH3:1])[O:3]C[C@]1(P)CS1
bonds: broken O3-H4; formed C1-H4, C2-O3
reaction energy: -15.0 kcal/mol